[1,3] hydrogen shift: 10 computed examples (gas phase, no zero-point energy; closed-shell steps only; from a machine-learned potential, ±0.6 kcal/mol)

(barrier; kcal/mol)
O=P(O)(O)OC(Br)CO → O=P([O-])(O)[OH+]C(Br)CO: 47.9
CC1=NP(O)[SiH](C)S1 → C=C1NP(O)[SiH](C)S1: 66.2
CC(ON)C(=O)CCCl → CC(ON)/C(O)=C\CCl: 69.2
CC(=O)CC(O)COP(=O)(O)O → CC(=O)CC(O)C[OH+]P(=O)([O-])O: 46.6
CS[C@H](C)[C@@H](S)/N=C/Br → CS[C@H](C)[C@@H]([S-])/[NH+]=C/Br: 38.8
C=C(Cl)NC(=O)C(C)N → C=C(Cl)/N=C(/O)C(C)N: 50.9
CN1OB2CN=C2[SiH](C)S1 → CN1OB2CNC2=[Si](C)S1: 75.5
O=C1CONPN1 → Oc1co[nH][pH][nH]1: 67.1
NC1=C=CCPC1O → N=C1C=CCPC1O: 34.3
COCC(Br)(N=O)C(C)=O → C=C(O)C(Br)(COC)N=O: 71.7